Calculated reactions and barriers (gas phase, no zero-point energy; relative to the pair in contact; products in contact)

reactant: CC(C)(C)[CH2:1][F:2].[O-][N+]([O-])=[CH2:3]
product: CC(C)(C)[CH2:1][CH2:3][N+](=O)[O-].[F-:2]
bonds: broken C1-F2; formed C1-C3
reaction energy: -7.3 ± 0.7 kcal/mol
barrier: 35.4 ± 0.7 kcal/mol

reactant: C=[N+]([O-])[O-:3].CC(C)(C)[CH2:1][F:2]
product: C=[N+]([O-])[O:3][CH2:1]C(C)(C)C.[F-:2]
bonds: broken C1-F2; formed C1-O3
reaction energy: 7.4 ± 0.7 kcal/mol
barrier: 36.4 ± 0.7 kcal/mol

reactant: C[C:2](C)(C)[CH2:1]F.[O-][N+]([O-])=[CH2:3]
product: C[C-:2](C)C.O=[N+]([O-])[CH2:3][CH2:1]F
bonds: broken C1-C2; formed C1-C3
reaction energy: 51.9 ± 2.1 kcal/mol
barrier: 77.5 ± 0.8 kcal/mol

reactant: C[C:2](C)([CH2:1]F)[CH3:3].[O-][N+]([O-])=[CH2:4]
product: C[C:2](C)=[CH:1]F.O=[N+]([O-])[CH3:4].[CH3-:3]
bonds: broken C1-H5, C2-C3; formed H5-C4
reaction energy: 75.6 ± 0.8 kcal/mol
barrier: 83.8 ± 0.7 kcal/mol

reactant: C[C:1](C)(CF)[CH3:2].[O-][N+]([O-])=[CH2:3]
product: C[C:1](C)(CF)[CH2:3][N+](=O)[O-].[CH3-:2]
bonds: broken C1-C2; formed C1-C3
reaction energy: 50.7 ± 0.7 kcal/mol
barrier: 89.3 ± 0.8 kcal/mol

reactant: O=C/C=[CH:1]/CO.[F-:2]
product: [O-]/C=C\[CH:1](CO)[F:2]
bonds: formed C1-F2
reaction energy: -1.4 ± 0.5 kcal/mol
barrier: 6.6 ± 0.5 kcal/mol

reactant: C=[NH2+:2].O=C/C=C/c1ccc([NH2:1])cc1
product: C=[NH:2].O=C/C=C/c1ccc([NH3+:1])cc1
bonds: broken N2-H3; formed N1-H3
reaction energy: 0.0 ± 0.9 kcal/mol
barrier: 2.9 ± 0.9 kcal/mol

reactant: O=C/C=[CH:1]\c1ccc(Cl)cc1.[F-:2]
product: [O-]/C=C/[CH:1](c1ccc(Cl)cc1)[F:2]
bonds: formed C1-F2
reaction energy: -1.2 ± 0.8 kcal/mol
barrier: 6.3 ± 0.8 kcal/mol

reactant: O=C/[CH:1]=C\c1ccc(Cl)cc1.[F-:2]
product: [FH:2].[O-]C=[C:1]=Cc1ccc(Cl)cc1
bonds: broken C1-H3; formed H3-F2
reaction energy: 6.6 ± 0.8 kcal/mol
barrier: 9.0 ± 0.8 kcal/mol

reactant: O=C/C=C\c1ccc(Cl)c[cH:1]1.[F-:2]
product: [O-]/C=C/C=C1\C=CC(Cl)=C[CH:1]1[F:2]
bonds: formed C1-F2
reaction energy: 4.3 ± 0.8 kcal/mol
barrier: 13.1 ± 0.8 kcal/mol

reactant: CC(=O)C/[CH:1]=[CH:2]\C=O.[N+](=[N-:3])=[N-:4]
product: CC(=O)C[C@@H:1]1[C@H:2](C=O)[N:3]=N[N-:4]1
bonds: formed C1-N4, C2-N3
reaction energy: 0.1 ± 0.8 kcal/mol
barrier: 16.4 ± 0.8 kcal/mol

reactant: C[C:2](=O)[CH2:1]/C=C\C=O.[N-]=[N+]=[N-:3]
product: C[C:2](=O)[N:3]=[N+]=[N-].[O-]/C=C/C=[CH2:1]
bonds: broken C1-C2; formed C2-N3
reaction energy: 17.7 ± 0.8 kcal/mol
barrier: 26.7 ± 0.8 kcal/mol

reactant: C[C:1](C/C=C\C=O)=[O:2].[N+](=[N-:3])=[N-:4]
product: C[C:1]1(C/C=C\C=O)[O:2][N-:4]N=[N:3]1
bonds: formed C1-N3, O2-N4
reaction energy: 25.8 ± 0.9 kcal/mol
barrier: 28.3 ± 0.8 kcal/mol

reactant: CC(=O)C/C=C\[CH:1]=[O:2].[N+](=[N-:3])=[N-:4]
product: CC(=O)C/C=C\[CH:1]1[O:2][N:3]=N[N-:4]1
bonds: formed C1-N4, O2-N3
reaction energy: 27.3 ± 0.8 kcal/mol
barrier: 34.5 ± 0.8 kcal/mol

reactant: O=C/C=C/Oc1cccc[cH:1]1.[OH-:2]
product: O=C/C=C/Oc1cccc[c-:1]1.[OH2:2]
bonds: broken C1-H3; formed H3-O2
reaction energy: -4.2 ± 0.5 kcal/mol
barrier: 1.2 ± 0.5 kcal/mol